Isomers by computed energy, kJ/mol (electronic energies, gas phase; best shapes found)

CSC1=C(Br)SCC(S)S1  0
CSC(=S)C(Br)SCC=S  41 ± 3
CSC(=S)C(Br)S/C=C/S  42 ± 3
CS/C(Br)=C(/SC)SC=S  62 ± 3
C=C(S)S/C(SC)=C(\S)Br  76 ± 3
CS/C(S)=C(\Br)SCC=S  84 ± 3
CS[C-]1C(Br)SCC2S[S+]12  95 ± 3
CSC1=C(Br)SCC([S-])[SH+]1  163 ± 3

CC(C)/C(Cl)=C/C=C/O  0
CC(C)/C(Cl)=C\C=C/O  8 ± 3
CC(C)[C@@]1(Cl)C=C[C@@H]1O  51 ± 3
CC(C)[C@@]1(Cl)C[C@@H]2O[C@@H]21  105 ± 3

S=CC=C1CCC1  0
S/C=C\C1=CCC1  20 ± 2
CCC=C=CC=S  28 ± 2

CC(=O)Oc1ccc(C)o1  0
CC#CCC(=O)OC(C)=O  77 ± 2
CC#C/C=C(/O)OC(C)=O  132 ± 2
C=C(O)OC(=O)CC#CC  161 ± 2
CC1=C=CC(=O)OC(C)O1  170 ± 2
CC(=O)OC1C=C=C(C)O1  271 ± 2

C/C=C/C(N)(C=O)CO  0
C/C=C/C(O)C(=N)CO  14 ± 3
C=C[C@@H]1[C@H](O)[C@@]1(N)CO  74 ± 3

C=CC(=S)/C(C)=N\C  0
C=C/C(S)=C(/C)N=C  14 ± 2
C=C=C(S)/C(C)=N\C  74 ± 2

C#CCC(=O)OC(=O)Cc1ccc(C(F)(F)F)cc1  0
C#C/C=C(/O)OC(=O)Cc1ccc(C(F)(F)F)cc1  43 ± 6
O=C(Cc1ccc(C(F)(F)F)cc1)OC1C=C=CO1  215 ± 6

CC1(Br)CCC(=O)O1  0
C[C@@H]1OC(=O)C[C@@H]1Br  16 ± 2
O=C1CCC(CBr)O1  17 ± 2
CC(=O)CCC(=O)Br  39 ± 2
C=C(Br)CCC(=O)O  50 ± 2
CC1(Br)CC=C(O)O1  102 ± 2

CCc1cc(N)n[nH]1  0
CCC1=NN=C(N)C1  60 ± 2
NC1=NNC2(CC2)C1  145 ± 2
N=C1CC2(CC2)NN1  163 ± 2
CC1(NN=C=N)CC1  239 ± 2

C=C(C)N/C(CC)=N\C=O  0
C=C(C)/N=C/C(C)NC=O  6 ± 3
C=C(C)NC/C(C)=N/C=O  59 ± 3
C=C(C)NC(=C\C)/N=C\O  59 ± 3
CC(C)=N[C@@H]1[C@H](C)N1C=O  82 ± 3
C=C(C)N[C@@H]1[C@H](C)N1C=O  99 ± 3
C=C(C)N1[C@@H](O)N2[C@@H](C)[C@@H]12  212 ± 3